[R]C=C with acetic acid (addition): calculated barriers for 6 substituents R (gas phase, no zero-point energy; relative to separate molecules; lowest routes found)

R = cyclobutyl: C=CC1CCC1.CC(=O)O → CC(=O)OC(C)C1CCC1

| R | barrier (kcal/mol) | reaction energy (kcal/mol) |
|---|---|---|
| methylthio | 30.0 ± 0.6 | -15.1 ± 0.6 |
| cyclobutyl | 31.8 ± 0.4 | -18.9 ± 0.4 |
| phenyl | 33.8 ± 0.5 | -15.4 ± 0.5 |
| acetoxy | 34.0 ± 0.5 | -21.0 ± 0.4 |
| H | 35.5 ± 0.2 | -18.0 ± 0.2 |
| propynyl | 36.9 ± 0.4 | -13.4 ± 0.4 |